Easiest reactions found, calculated (gas phase, no zero-point energy; products apart; closed-shell steps only)

# N=C(N)C1(Br)CC1=O

| product | reaction energy (kJ/mol) | barrier (kJ/mol) |
|---|---|---|
| NC1=C(Br)CC(=O)N1 | -188 ± 2 | 82 ± 2 |
| NC(N)=C(Br)C=C=O | -72 ± 2 | 93 ± 2 |

# OC#CC1CCN=C1O

| product | reaction energy (kJ/mol) | barrier (kJ/mol) |
|---|---|---|
| O=C=C1[C@H]2CCN[C@@]12O | +3 ± 3 | 141 ± 3 |
| O=C=NCCC=C=CO | -52 ± 3 | 168 ± 3 |
| O=C1NCCC1C#CO | -50 ± 3 | 169 ± 3 |
| O/C=C1\[C@H]2CC=N[C@@]12O | +24 ± 3 | 213 ± 3 |
| O=C=CC1CCN=C1O | -128 ± 3 | 255 ± 3 |
| O=C=NCCCC#CO | -21 ± 3 | 330 ± 3 |

# CCCCCP(C)CO

| product | reaction energy (kJ/mol) | barrier (kJ/mol) |
|---|---|---|
| C=O.CCCCCPC | +86 ± 3 | 341 ± 3 |

# C=CC1N=C(C)B(C)N1

| product | reaction energy (kJ/mol) | barrier (kJ/mol) |
|---|---|---|
| C=C1B(C)N[C@H]2[C@@H](C)N12 | +82 ± 3 | 244 ± 3 |
| C#C.CB1NC=NC1C | +170 ± 3 | 299 ± 3 |
| C=CC1NB(C)C(=C)N1 | +29 ± 3 | 306 ± 3 |
| C=CC1=[NH+][BH-](C)C(C)=N1 | +61 ± 3 | 309 ± 3 |
| C=C=C/N=C(/C)B(C)N | +126 ± 3 | 320 ± 3 |
| CB1C(C)=N[C@H]2[C@H](C)N12 | +106 ± 3 | 327 ± 3 |
| CB1N[C@H]2C=N[C@]1(C)C2 | +12 ± 3 | 331 ± 3 |
| C=C.CB1N=CN=C1C | +217 ± 3 | 420 ± 3 |
| C=C/C=N\B(C)C(C)=N | +94 ± 3 | 449 ± 3 |

# CC[C@H]1C=NC[C@@H]1C

| product | reaction energy (kJ/mol) | barrier (kJ/mol) |
|---|---|---|
| C=C.CC1C=CNC1 | +138 ± 2 | 274 ± 2 |
| CC[C@H]1[C]NC[C@@H]1C | +137 ± 2 | 333 ± 2 |

# CC(C)(CS)OCN

| product | reaction energy (kJ/mol) | barrier (kJ/mol) |
|---|---|---|
| C=N.CC(C)(O)CS | +63 ± 2 | 228 ± 2 |
| C=C(C)CS.NCO | +72 ± 2 | 277 ± 2 |
| CC(C)=CS.NCO | +64 ± 2 | 280 ± 2 |
| CC(C)(S)COCN | +2 ± 2 | 294 ± 2 |
| CC(C)CS.NC=O | -34 ± 2 | 362 ± 9 |
| CC(C)(C=S)OCN.[H][H] | +148 ± 2 | 377 ± 2 |

# C1CC2=C(COC2)N1

| product | reaction energy (kJ/mol) | barrier (kJ/mol) |
|---|---|---|
| C=C1CC[NH+]=C1C[O-] | +153 ± 2 | 206 ± 2 |
| C=C1CCNC12CO2 | +51 ± 2 | 213 ± 2 |
| C=C1NCCC1C=O | -52 ± 2 | 243 ± 9 |
| C=[NH+][C-]1COCC1=C | +137 ± 2 | 277 ± 9 |

# CC1(O)C=CN1

| product | reaction energy (kJ/mol) | barrier (kJ/mol) |
|---|---|---|
| C/C(O)=C\C=N | -86 ± 2 | 84 ± 2 |
| C/C(O)=C/C=N | -126 ± 2 | 118 ± 2 |
| C=CNC(C)=O | -153 ± 2 | 229 ± 2 |

# CCCN[C@H](C)[C@H](C)OCS

| product | reaction energy (kJ/mol) | barrier (kJ/mol) |
|---|---|---|
| C=S.CCCN[C@H](C)[C@H](C)O | +72 ± 3 | 166 ± 3 |
| C=CC(C)OCS.CCCN | +84 ± 3 | 287 ± 3 |
| C=CC(C)NCCC.OCS | +77 ± 3 | 292 ± 3 |
| C.CCC/N=C/C(C)OCS | +61 ± 3 | 361 ± 9 |

# O=C1OCC(S)C1=O

| product | reaction energy (kJ/mol) | barrier (kJ/mol) |
|---|---|---|
| O=C1OC[C@H]2S[C@@]12O | +2 ± 2 | 164 ± 2 |
| O=C1SC(CO)C1=O | +27 ± 2 | 184 ± 2 |
| O=CC(=O)OCC=S | +81 ± 2 | 281 ± 9 |
| O=C=C(O)OCC=S | +238 ± 2 | 292 ± 2 |
| O=C1OCC(S)=C1O | -29 ± 2 | 312 ± 2 |
| O=CC(=O)C(S)C=O | +71 ± 2 | 313 ± 2 |
| COC(=O)C(=O)C=S | +69 ± 2 | 360 ± 2 |

# ON1CC1OCF

| product | reaction energy (kJ/mol) | barrier (kJ/mol) |
|---|---|---|
| CC(N=O)OCF | -41 ± 2 | 236 ± 9 |
| O/N=C/COCF | -82 ± 2 | 249 ± 9 |
| C=C(NO)OCF | -47 ± 2 | 255 ± 2 |
| FCOC1C=N1.O | -45 ± 2 | 284 ± 2 |
| FCOC1=NC1.O | -59 ± 2 | 313 ± 2 |

# CC[C@H](C)[C@]1(C)C[C@@H]1F

| product | reaction energy (kJ/mol) | barrier (kJ/mol) |
|---|---|---|
| C=C(F)[C@@H](C)[C@@H](C)CC | -40 ± 3 | 289 ± 3 |
| CCC(C)C1(C)C=C1.F | +155 ± 3 | 348 ± 3 |
| C.CC[C@H](C)C1=C[C@@H]1F | +147 ± 3 | 431 ± 9 |